Calculated reactions, lowest barriers found (gas phase, electronic energies; machine-learned potential, ±0.6 kcal/mol)

Start: C=C(C)C(CC=O)N=O
- C=C(C)C1=NOC(O)C1: barrier 31.0 kcal/mol, ΔE = -30.8 kcal/mol
- C=COC/C(C)=C/N=O: barrier 50.5 kcal/mol, ΔE = +13.3 kcal/mol